Isomers by computed energy, kcal/mol (electronic energies, gas phase; best shapes found; machine-learned potential, ±0.7 kcal/mol)

CCC1C=NOCC(=O)O1  0.0
C/C=C1/CNOCC(=O)O1  6.1
CCC12CN1OCC(=O)O2  12.6
CCC12CN1OC=C(O)O2  37.4
CCC1=CN1OCC(=O)O  41.7
CCC12C[NH+]1OC=C([O-])O2  65.0

---

C=C(C)C(=O)/C(C=S)=N/N  0.0
C[C@@H]1CS[C@@H]2NN=C2C1=O  7.1
C=C(C)C(=O)/C(=C/S)N=N  11.6
C=C(C)C(=O)C1=NNC1S  16.8
C=C(C)C(O)=C=NNC=S  22.6
C=C(C)/C(O)=C1\N=NC1S  24.1
C=C(C)C(=O)[C@@H]1N=[NH+][C@H]1[S-]  44.6
C=C(C)C([O-])=C=N/[NH+]=C\S  55.8